Lowest calculated barriers found (gas phase, no zero-point energy; reactants and products apart; closed-shell steps only; from a machine-learned potential)

product, reaction energy, barrier (eV)

Reactions of C[C@H](CBr)O[C@]1(C)NCO1
C=O.CC(=N)OC(C)CBr	0.02 ± 0.03	1.66 ± 0.03
C=N.CC(=O)OC(C)CBr	-0.44 ± 0.03	1.85 ± 0.03
C=CCBr.CC1(O)NCO1	0.74 ± 0.03	2.93 ± 0.03


Reactions of CC(CCl)C1=C(F)C1
C=C(C)C1=C(F)C1.Cl	0.57 ± 0.02	2.58 ± 0.02
CC(F)=C=C(C)CCl	-1.13 ± 0.02	2.59 ± 0.02


Reactions of C=C1CCN(C)CC1=O
C=[N+]1CCC(C)=C([O-])C1	1.72 ± 0.03	2.70 ± 0.03
C=NCCC(=C)C(=C)O	0.84 ± 0.03	2.72 ± 0.03
C=CC(=O)CN(C)C=C	0.77 ± 0.03	4.62 ± 0.09


Reactions of CO[C@]1(N)CCO[C@@H]1C#N
COC(=N)CCOC=C=N	1.37 ± 0.03	2.35 ± 0.03
COC(=N)CCOCC#N	0.15 ± 0.03	2.48 ± 0.03
COC1([NH3+])CCO[C-]1C#N	2.54 ± 0.03	2.85 ± 0.03
COC1=CCOC1C#N.N	0.76 ± 0.03	3.25 ± 0.03
C=C[C@@](N)(OC)[C@H](O)C#N	0.26 ± 0.03	3.75 ± 0.03
N=C1CO[C@]2(N)CCO[C@H]12	-0.19 ± 0.03	4.18 ± 0.03
CCOC(C#N)C(=N)OC	0.09 ± 0.03	4.20 ± 0.03


Reactions of C=C(CCl)C(C)(C)C
C/C(=C/Cl)C(C)(C)C	0.04 ± 0.02	3.21 ± 0.02
CC1(C)CC1(C)CCl	0.14 ± 0.02	3.49 ± 0.09
C=C1CCC1(C)C.Cl	0.87 ± 0.02	3.58 ± 0.03
C=C(CCl)CC(C)C	-0.02 ± 0.02	5.78 ± 0.03


Reactions of C=CN1C=C(F)C(=C)CO1
C=C(C=O)/C(F)=C\N=C\C	-1.68 ± 0.03	1.78 ± 0.03
C=C=C(F)/C=N\C=C.C=O	0.67 ± 0.03	1.97 ± 0.03
C=C/N=C/C(F)C(=C)C=O	-1.45 ± 0.03	2.12 ± 0.03
FC1=C2CC[C@H]3[C@@H]1N3OC2	1.59 ± 0.03	2.42 ± 0.03
C#C.C=C1CON=CC1F	1.49 ± 0.03	3.19 ± 0.03


Reactions of CCN(N)/C(F)=C(\C)Cl
C=C.CC(Cl)/C(F)=N/N	0.32 ± 0.03	2.20 ± 0.03
C/C(Cl)=C(/F)NN.C=C	1.02 ± 0.03	3.42 ± 0.03


Reactions of CC(=O)/N=C\N.CC(S)CC=S
C[C@H](CC=S)S[C@](C)(O)/N=C\N	0.04 ± 0.04	1.56 ± 0.04
CC(=O)N(CN)S/C=C/C(C)S	-0.10 ± 0.04	2.15 ± 0.04